Loss of acetic acid: 6 computed examples (gas phase, electronic energies; products apart; closed-shell steps only; ±0.5 kcal/mol)

(reaction energy; kcal/mol)
- CC=C=NCOC(C)O → C=N/C=C\C.CC(=O)O: -17.8
- CC=C=NCOC(C)O → C=N/C=C/C.CC(=O)O: -17.8
- O=C(O)CC1CN1 → C1=NC1.CC(=O)O: +31.5
- CC(=O)OC1CN1 → C1=NC1.CC(=O)O: +22.3
- CC(=O)OC1CN1 → C1=CN1.CC(=O)O: +55.7
- CC(C)=C(O)C(C)(O)O → CC(=O)O.CC(C)=CO: -0.8